Calculated reactions, lowest barriers found (electronic energies, gas phase; reactants and products apart; closed-shell steps only; from a machine-learned potential)

FCN1CCN1.[NH-]/C=C\C=C1/C2O[S+]12
1. N=CC/C=C1/SO[C@H]1[C@H]1CN(CF)N1; barrier 54.3 ± 2.2 kcal/mol; ΔE -26.0 ± 1.0 kcal/mol

C=N/C(C)=C\S.Cc1ocnc1C#N
1. C=N/C(C)=C\SC1(C)OCN=C1C#N; barrier 36.3 ± 2.2 kcal/mol; ΔE -0.5 ± 1.0 kcal/mol

C1SCN2SC12.CCOC(=N)F
1. CCOC(=N)[C@H]1SC[C@H]2SN21.F; barrier 80.0 ± 0.9 kcal/mol; ΔE -6.1 ± 0.8 kcal/mol

CON(CS)/C(O)=C(/C)N
1. C=O.CC(N)/C(O)=N/CS; barrier 19.9 ± 0.7 kcal/mol; ΔE -29.3 ± 0.7 kcal/mol
2. CC(=N)/C(O)=N/CS.CO; barrier 20.6 ± 0.7 kcal/mol; ΔE -27.6 ± 0.7 kcal/mol
3. CC(=N)/C(O)=N\CS.CO; barrier 21.3 ± 0.7 kcal/mol; ΔE -26.6 ± 0.7 kcal/mol
4. CO[NH+](C[S-])/C(O)=C(/C)N; barrier 34.9 ± 0.7 kcal/mol; ΔE +22.5 ± 0.7 kcal/mol

CCC1C=CC=C1C
1. CCC1=C(C)C=CC1; barrier 28.7 ± 0.3 kcal/mol; ΔE -1.6 ± 0.3 kcal/mol
2. CCC1=CC=CC1C; barrier 30.1 ± 0.3 kcal/mol; ΔE +0.1 ± 0.3 kcal/mol
3. CCC1(C)C=CC=C1; barrier 43.5 ± 0.3 kcal/mol; ΔE +2.4 ± 0.3 kcal/mol
4. CCC1C=CC(C)=C1; barrier 47.4 ± 0.3 kcal/mol; ΔE +0.2 ± 0.3 kcal/mol
5. CC1=C[C@H]2CC[C@@H]1C2; barrier 63.2 ± 2.0 kcal/mol; ΔE -3.4 ± 0.3 kcal/mol

NSC1=NCC1Cl
1. C=N/C(=C/Cl)SN; barrier 33.0 ± 0.5 kcal/mol; ΔE +2.6 ± 0.5 kcal/mol
2. C=CCl.N#CSN; barrier 56.1 ± 2.1 kcal/mol; ΔE +5.6 ± 0.5 kcal/mol
3. NSC1=NC1CCl; barrier 61.0 ± 2.1 kcal/mol; ΔE +10.8 ± 0.5 kcal/mol
4. N=[S+]/[C-]=N\CCCl; barrier 74.8 ± 0.5 kcal/mol; ΔE +34.3 ± 0.5 kcal/mol

CSC(C)(N)CC=O
1. C=CO.CSC(C)=N; barrier 44.1 ± 0.6 kcal/mol; ΔE +21.7 ± 0.6 kcal/mol
2. CC(=N)CC=O.CS; barrier 47.9 ± 0.6 kcal/mol; ΔE +17.7 ± 0.6 kcal/mol
3. CS[C@]1(C)C[C@@H](O)N1; barrier 51.5 ± 0.6 kcal/mol; ΔE +10.6 ± 0.6 kcal/mol
4. CSC(C)(N)/C=C/O; barrier 69.6 ± 0.6 kcal/mol; ΔE +8.8 ± 0.6 kcal/mol
5. C=C(N)CC=O.CS; barrier 71.7 ± 0.6 kcal/mol; ΔE +20.4 ± 0.6 kcal/mol
6. C[C@]1(N)C[C@H](O)CS1; barrier 77.0 ± 0.6 kcal/mol; ΔE -10.6 ± 0.6 kcal/mol

C[C@H]1S[C@@H](O)C1=O
1. CC(S)C(=O)C=O; barrier 38.4 ± 0.5 kcal/mol; ΔE +1.1 ± 0.5 kcal/mol

C#CN(N)C(C)=C(C)C
1. CC1=[N+](N)[C-]=CC1(C)C; barrier 40.9 ± 0.6 kcal/mol; ΔE -2.2 ± 0.6 kcal/mol

C=NCC1=C[C@H](CC)O[C@@H]1N
1. C=NC/C(C=N)=C/C(O)CC; barrier 56.3 ± 0.8 kcal/mol; ΔE +10.0 ± 0.8 kcal/mol

CC1=CC=COC1(C)O
1. C/C(O)=C(C)/C=C\C=O; barrier 29.0 ± 0.4 kcal/mol; ΔE +11.1 ± 0.4 kcal/mol
2. CC1=C(C)OC(O)C=C1; barrier 58.3 ± 0.4 kcal/mol; ΔE +2.0 ± 0.4 kcal/mol
3. C[C@]12OCC=C[C@@]1(C)O2; barrier 60.2 ± 0.5 kcal/mol; ΔE +18.5 ± 0.4 kcal/mol
4. C=C(O)/C(C)=C\CC=O; barrier 63.5 ± 0.4 kcal/mol; ΔE +14.1 ± 0.4 kcal/mol
5. CC1=C(O)OC(C)C=C1; barrier 66.9 ± 0.4 kcal/mol; ΔE +3.4 ± 0.4 kcal/mol

CC(=C=O)[C@H](C)[C@@H](S)CO
1. C[C@@H]1[C@@H](S)COC(=O)[C@H]1C; barrier 43.4 ± 0.7 kcal/mol; ΔE -31.5 ± 0.7 kcal/mol
2. C[C@@]1(C=O)C[C@@H]1[C@@H](S)CO; barrier 60.8 ± 2.1 kcal/mol; ΔE +1.8 ± 0.7 kcal/mol
3. C=C(S)C(C)C(C)=C=O.O; barrier 70.0 ± 0.7 kcal/mol; ΔE +9.0 ± 0.7 kcal/mol
4. C/C=C(\S)CO.CC#CO; barrier 70.3 ± 0.7 kcal/mol; ΔE +49.0 ± 0.7 kcal/mol